[4+2] cycloaddition: 12 computed examples (gas phase, no zero-point energy; relative to separate molecules; closed-shell steps only)

reaction energy, barrier in kcal/mol
- C=NC(=O)N=O.ClC1C=CO1 → O=NC1=NC[C@H]2[C@@H](O1)O[C@@H]2Cl: -47.8 ± 2.1, 9.2 ± 2.1
- C/C(C=S)=C\N.O=C(Cl)C1=NOO1 → CC1=CS[C@]2(C(=O)Cl)OON2[C@H]1N: -11.4 ± 0.9, 9.7 ± 0.9
- C=CC(=C)OCl.CN1C=C1OP → CN1[C@H]2CC=C(OCl)C[C@]21OP: -88.4 ± 0.8, 12.9 ± 0.9
- C=NC(=O)N=O.ClC1C=CO1 → C=NC1=NO[C@H]2O[C@H](Cl)[C@H]2O1: -49.1 ± 2.1, 19.6 ± 2.1
- C=NC(C)CN.S=C1C/C1=C/Br → C[C@H](CN)N1C[C@H](Br)C2=C(C2)S1: -15.3 ± 0.8, 22.7 ± 0.9
- FNC1C=N1.N#C/C(Br)=C\F → FN[C@H]1[C@@H]2N=C=C(Br)[C@@H](F)N21: 3.7 ± 0.8, 23.8 ± 0.8
- C/C=C\C=C=O.CCC/C=C/P → CCC[C@H]1[C@@H](C)C=CC(=O)[C@@H]1P: -47.5 ± 0.8, 26.5 ± 0.8
- C=C(C=O)CCl.C=CC(C)SN → C[C@H](SN)[C@@H]1COC=C(CCl)C1: -28.1 ± 0.8, 27.6 ± 0.8
- C=C(C=O)CCl.C=CC(C)SN → C[C@H](SN)[C@@H]1CCC(CCl)=CO1: -29.5 ± 0.8, 27.7 ± 0.8
- CCS/C=C/Cl.Cc1c[nH]cn1 → CCS[C@H]1[C@H](Cl)[C@H]2N[C@@H]1N=C2C: -8.8 ± 0.8, 28.9 ± 0.8
- C=NC(=C)OO.O=c1[nH]occ1O → O=C1NO[C@H]2CN=C(OO)C[C@@]12O: -48.4 ± 0.9, 36.3 ± 1.0
- C=NC(=C)OO.O=c1[nH]occ1O → OOC1=NCOC2(C1)NOC=C2O: -20.7 ± 0.9, 40.7 ± 0.9